Isomers, calculated energies in eV (gas phase, electronic energies; best shapes found; ±0.02 eV)

isomer,energy
C=N/C(=N\S)OC,0.00
C=C(/N=N/S)OC,1.00
COC1(S)CN=N1,1.16
COC12CN1N2S,2.66